[1,3] shift of a group: 9 computed examples (electronic energies, gas phase; closed-shell steps only; ±0.6 kcal/mol)

(reaction energy; kcal/mol)
CS(=O)CB(O)O → [CH2-][S+](C)OB(O)O: +6.1
O=C(NC1CC1)N[N+](=O)[O-] → N=[N+]([O-])OC(=O)NC1CC1: +13.8
CO/C(=C\F)[C@@]1(Br)C[C@@H]1Cl → COC1=C(Br)C[C@H](Cl)[C@H]1F: -31.8
NC(=O)NC(N)=O → N=C(N)OC(N)=O: +23.6
COC(C)=C=C(O)CCl → CC(=O)/C(C)=C(/O)CCl: -38.5
NC(=O)NC1CO1 → N=C(N)OC1CO1: +19.8
CC(C)(C)NC(N)=O → CC(C)(C)OC(=N)N: +18.8
CC(C)NC(N)=O → CC(C)OC(=N)N: +17.9
CC(C)(C)NC(=O)NCF → CC(C)(C)NC(=N)OCF: +23.2